Calculated barriers (electronic energies, gas phase; relative to separate molecules; ±3 kJ/mol)

C=C1[SiH2][NH:1]1.O=[C:2](P1CN1)[Br:3] → C=C1[SiH2][N:1]1[C:2](=O)P1CN1.[BrH:3] (exchange): broken N1-H4, C2-Br3; formed N1-C2, H4-Br3; barrier 26 kJ/mol

Br[C:3](P1CN1)=[O:2].C=C1N[SiH2:1]1 → C=C1N[Si@H:1]1[O:2][C@@H:3](Br)P1CN1 (addition): broken Si1-H4; formed Si1-O2, H4-C3; barrier 111 kJ/mol

CS[C:2](=C=[CH2:1])[C:3](=O)C#[C:4]Br → CS[C:2]#C[CH2:1][C:4](Br)=C=[C:3]=O ([3,3] sigmatropic shift): broken C2-C3; formed C1-C4; barrier 130 kJ/mol

CSC(=C=[CH2:1])C(C#CBr)=[O:2] → CS/C(C#[CH:1])=C(\C#CBr)[OH:2] ([1,5] hydrogen shift): broken C1-H3; formed O2-H3; barrier 187 kJ/mol

O=C(C#CBr)[C:2](=C=[CH2:1])[S:3][CH3:4] → O=C(C#CBr)[C:2]#C[CH3:1].[S:3]=[CH2:4] (fragmentation): broken C2-S3, C4-H5; formed C1-H5; barrier 203 kJ/mol

CSC(=C=[CH2:1])C(=O)C#[C:2]Br → C/[S+]=C(/C#[CH:1])C([O-])=C=[CH:2]Br ([1,6] hydrogen shift): broken C1-H3; formed C2-H3; barrier 215 kJ/mol